Isomers by computed energy, kcal/mol (electronic energies, gas phase; best shapes found; machine-learned potential, ±0.6 kcal/mol)

N=C1CSSC1N  0.0
N=CC(=N)CSS  11.4
N=C(C=S)C(N)S  20.0
N=C1CS[NH2+]C1[S-]  37.5
N[C-]1[S+]2SCC12N  41.6

C=C=C1C(=O)OCCC1C  0.0
C=C=C(C(=O)O)C(C)C=C  5.5
C=CC(=C=O)C(C)CC=O  6.3
C#CC1=C(O)OCCC1C  13.1

B=N[C@H]1[C@@H](C)[C@@H]1S  0.0
BN1C=C(S)C1C  2.9
C[C@H]1[C@H](S)[C@H]2BN12  31.6

CC1=NC(=O)CSC1  0.0
CC1(CN=C=O)CS1  3.6
CC1(N=C=O)CSC1  4.1
CC12CSC(=O)N1C2  9.7

C=C(C(F)F)C(C)P  0.0
C[C@]1(F)C[C@@H](P)[C@@H]1F  1.6
C[C@]1(C(F)F)C[C@H]1P  2.3

O=N/C(=C\CO)CBr  0.0
C=CC(CBr)ON=O  6.1
O=NOC/C=C/CBr  6.2

CB(Cl)C(C)(F)C=S  0.0
CB1S[C@H](C)[C@@]1(F)Cl  1.2
CB(C)S/C=C(/F)Cl  8.7
C[B-]12C[S+]1CC2(F)Cl  12.5
CB(C)[C@]1(F)S[C@H]1Cl  24.6
CB(C)C(F)(Cl)C=S  27.4

C/C=C/CC(=O)N=[N+]=[N-]  0.0
C[C@H]1N=NN2C(=O)C[C@H]12  6.2
C/C=C/Cc1nnno1  12.9
C[C@H]1[C@@H]2CC(=O)N=NN12  24.5

CSC[C@H]1O[C@@H]1CO  0.0
CSC/C=C/COO  48.3
CSCCC1COO1  54.5

CCC1=CCN(O)C1  0.0
CCC12CCN(C1)O2  12.3
CC[C@H]1CN2C[C@@H]1O2  17.6